Easiest reactions found, calculated (gas phase, no zero-point energy; relative to separate molecules; products apart, ions in contact; from a machine-learned potential)

reaction, barrier, reaction energy (kcal/mol)
C=C(C)/N=C(\O)C(N)N>>CC(C)=NC(=O)C(N)N  23.1 ± 0.6  -9.3 ± 0.6
C=C(C)/N=C(\O)C(N)N>>C=C(C)N[C@]1(O)N[C@H]1N  60.7 ± 0.6  +21.6 ± 0.6
C=C(C)/N=C(\O)C(N)N>>C.C=C=NC(=O)C(N)N  70.0 ± 0.6  +25.6 ± 0.6
C=C(C)/N=C(\O)C(N)N>>C=C(C)NC(O)=C(N)N  77.0 ± 0.7  +5.8 ± 0.6
CCC/C=C(\C)CCl>>C=C(C)C(Cl)CCC  50.2 ± 0.6  -1.3 ± 0.6
CCC/C=C(\C)CCl>>C=C(C)/C=C\CC.Cl  56.3 ± 0.6  +17.8 ± 0.6
CCC/C=C(\C)CCl>>C=C.C=CC(C)CCl  62.0 ± 0.6  +28.4 ± 0.6
CCC/C=C(\C)CCl>>C=CC(=C)CCl.CC  78.2 ± 2.1  +22.6 ± 0.6
CCC/C=C(\C)CCl>>CC1(CCl)CCCC1  106.1 ± 0.6  -14.7 ± 0.6
C=C=C1SC1=O.F/C=C1\C=CS1>>C=C1C(=C=O)S[C@H]2S/C(=C/F)[C@@H]12  4.6 ± 0.8  -63.0 ± 0.8
C=C=C1SC1=O.F/C=C1\C=CS1>>C=C(C([S-])=C=O)C(F)C1=CC=[S+]1  16.7 ± 2.2  -19.7 ± 2.2
C=C=C1SC1=O.F/C=C1\C=CS1>>O=C1S/C1=C1\C[C@H](F)C2=C[C@H]1S2  26.4 ± 0.8  -18.6 ± 0.9
C=C=C1SC1=O.F/C=C1\C=CS1>>O=C1S/C1=C1/C[C@H](F)C2=C[C@H]1S2  27.4 ± 0.8  -18.0 ± 0.9
C=C1O[C@H](N)[C@](C)(Cl)O1>>CC(=O)OC(C)(Cl)C=N  41.1 ± 0.6  -7.6 ± 0.7
C=C1O[C@H](N)[C@](C)(Cl)O1>>C=C1OC(=C)C(N)O1.Cl  42.8 ± 0.6  +21.5 ± 0.6
C=C1O[C@H](N)[C@](C)(Cl)O1>>C=C(O)OC(C)(Cl)C=N  50.7 ± 0.6  +16.5 ± 0.7
C=C1O[C@H](N)[C@](C)(Cl)O1>>C=C1OC(N)C(C)=[O+]1.[Cl-]  53.5 ± 0.6  +48.1 ± 0.6
C=C1O[C@H](N)[C@](C)(Cl)O1>>C=C(Cl)C(N)OC(C)=O  56.9 ± 0.7  -7.9 ± 0.7
C=C1O[C@H](N)[C@](C)(Cl)O1>>C=C(Cl)OC(N)C(C)=O  63.8 ± 0.7  +12.1 ± 0.7
C=C1O[C@H](N)[C@](C)(Cl)O1>>C=C(OC=N)OC(C)Cl  106.5 ± 0.6  +17.9 ± 0.7